Calculated start, saddle point and product (electronic energies, gas phase; ±0.6 kcal/mol)

C=C/C=C/C=O.[BH4-] → B.C/C=C/C=C\[O-] (hydrogen transfer between molecules)

17
reactant, positions in Å
C 0.96 0.30 -1.07
C 2.05 0.30 -0.28
C 3.40 0.53 -0.80
O 3.68 0.75 -1.97
C -0.38 0.06 -0.59
C -1.43 0.06 -1.42
H 1.11 0.48 -2.13
H 1.95 0.13 0.79
H 4.21 0.50 -0.05
H -0.54 -0.11 0.47
H -1.32 0.23 -2.48
H -2.42 -0.13 -1.01
B -2.25 -0.61 2.17
H -1.08 -0.45 2.56
H -2.28 -1.55 1.37
H -2.98 -0.85 3.12
H -2.62 0.42 1.59

17
transition state, 9.9 kcal/mol above the reactant
C 1.29 0.25 -0.23
C 2.56 -0.13 0.11
C 3.60 -0.33 -0.87
O 3.51 -0.18 -2.08
C 0.24 0.52 0.66
C -1.03 0.88 0.23
H 1.08 0.36 -1.29
H 2.83 -0.28 1.15
H 4.57 -0.66 -0.44
H 0.41 0.39 1.72
H -1.17 1.14 -0.81
H -1.74 1.31 0.92
B -3.28 -0.66 0.24
H -3.40 -0.72 1.45
H -2.03 -0.39 0.05
H -3.47 -1.72 -0.33
H -3.88 0.28 -0.24

17
product, 2.4 kcal/mol relative to the reactant
C 1.21 0.16 -0.21
C 2.54 -0.20 0.10
C 3.53 -0.36 -0.88
O 3.43 -0.20 -2.12
C 0.17 0.37 0.65
C -1.18 0.74 0.18
H 1.02 0.30 -1.27
H 2.83 -0.38 1.14
H 4.52 -0.65 -0.47
H 0.31 0.23 1.71
H -1.19 1.09 -0.85
H -1.71 1.44 0.82
B -3.28 -0.52 0.32
H -3.31 -0.59 1.51
H -1.83 -0.22 0.14
H -3.16 -1.54 -0.31
H -3.84 0.40 -0.21

Changing bonds at start, saddle and product (Å; atoms numbered as listed): B13–H15 1.23, 1.29, 1.50; C6–H15 3.32, 1.63, 1.16


O=C/C=C\c1cccs1 → C1=COC2C=CSC2=C1 (ring closure (ring of 6))

15
reactant, positions in Å
C 0.44 -0.10 1.39
C 1.62 0.57 1.45
C 2.34 1.31 0.42
O 2.01 1.46 -0.74
C -0.49 -0.34 0.31
C -0.52 0.01 -1.02
C -1.66 -0.49 -1.69
C -2.48 -1.22 -0.87
S -1.88 -1.30 0.71
H 0.14 -0.56 2.32
H 2.11 0.57 2.42
H 3.28 1.76 0.78
H 0.25 0.61 -1.48
H -1.87 -0.32 -2.74
H -3.41 -1.71 -1.13

15
transition state, 29.0 kcal/mol above the reactant
C 0.20 0.27 1.68
C 1.42 0.88 1.35
C 1.97 0.60 0.09
O 1.35 0.28 -0.98
C -0.65 -0.11 0.67
C -0.46 0.42 -0.64
C -1.23 -0.32 -1.60
C -1.94 -1.33 -1.04
S -1.76 -1.47 0.67
H 0.03 -0.05 2.70
H 2.11 1.17 2.13
H 3.06 0.53 0.03
H -0.34 1.49 -0.73
H -1.27 -0.09 -2.66
H -2.61 -2.01 -1.55

15
product, 13.9 kcal/mol relative to the reactant
C 0.27 0.08 1.73
C 1.48 0.81 1.37
C 1.88 0.80 0.08
O 1.14 0.27 -0.92
C -0.56 -0.24 0.73
C -0.27 0.33 -0.64
C -1.06 -0.47 -1.61
C -1.97 -1.27 -1.04
S -1.95 -1.30 0.72
H 0.13 -0.27 2.74
H 2.13 1.22 2.12
H 2.85 1.13 -0.25
H -0.54 1.39 -0.67
H -0.96 -0.34 -2.68
H -2.69 -1.89 -1.55

Changing bonds at start, saddle and product (Å; atoms numbered as listed): O4–C6 2.94, 1.85, 1.43